Reactions found by calculation (electronic energies, gas phase; products apart; from a machine-learned potential, ±2 kJ/mol)

C[C:1]1(C)C(=[O:2])[C:3]1(F)[OH:4] → C[C:1](C)=C([OH:2])[C:3](F)=[O:4] (rearrangement): broken C1–C3, O4–H5; formed O2–H5; barrier 49 kJ/mol   ΔE = -184 kJ/mol

CC1(C)C(=O)[C:1]1([OH:2])[F:3] → CC1(C)C(=O)[C:1]1=[O:2].[FH:3] (loss of hydrogen fluoride): broken C1–F3, O2–H4; formed F3–H4; barrier 216 kJ/mol   ΔE = 74 kJ/mol